Calculated reactions, lowest barriers found (gas phase, electronic energies; reactants and products apart; closed-shell steps only)

reaction, barrier, reaction energy (kcal/mol)
C=C/C(S)=C(/C)CN >> C/C=C(S)\C(C)=C\N  36.2 ± 0.6  -7.5 ± 0.6
C=C/C(S)=C(/C)CN >> C[C-]1C[NH2+]CC=C1S  38.0 ± 0.6  +36.5 ± 0.6
C=C/C(S)=C(/C)CN >> C=C[C@@H](S)[C@@]1(C)CN1  68.7 ± 0.6  +11.0 ± 0.6
C=N/C(=N/C)C(N)/C=C/C >> CN=C=NCC(C)/C=C/N  42.0 ± 0.7  -8.3 ± 0.7
CN(CO)C1(C)CC1 >> C=O.CNC1(C)CC1  38.7 ± 0.6  +19.3 ± 0.6
CN(CO)C1(C)CC1 >> C=NC.CC1(O)CC1  105.3 ± 0.6  +19.2 ± 0.6
C#CC1NS1.CS/C=C1/CO1 >> CS[C@@H]1SNC=C=C[C@@]12CO2  25.1 ± 0.8  -46.0 ± 0.8
NC1BC1 >> C=[BH-]C=[NH2+]  7.4 ± 0.3  -15.1 ± 0.3
NC1BC1 >> BC(=C)N  12.1 ± 0.3  -21.4 ± 0.3
NC1BC1 >> BCC=N  27.1 ± 0.3  -17.9 ± 0.3
NC1BC1 >> B/C=C/N  30.6 ± 0.3  -30.2 ± 0.3
CS/C=C1\CS1.N#CC1=CCO1 >> CSC(C(=N)C1=CCO1)C1=CS1  44.8 ± 0.8  +8.6 ± 0.8
C/C(=N/C(N)O)C(C)C >> C/C(=N/C=O)C(C)C.N  38.3 ± 0.6  +5.4 ± 0.6
C/C(=N/C(N)O)C(C)C >> C/C(=N/C=N)C(C)C.O  56.6 ± 0.6  +11.6 ± 0.6
CC1=CC1NN.F[C@@H]1NC[C@H]1Cl >> CC1([NH+]2CC(Cl)C2F)[CH-]C1NN  30.3 ± 0.8  +23.6 ± 0.8
CC/C(C=O)=C(/C)SC=C=S >> C#CSC(C=O)(CC)C(C)=S  30.0 ± 0.8  +18.5 ± 0.8
CC/C(C=O)=C(/C)SC=C=S >> C/C=C(\C=O)C(C)=S.C=C=S  55.2 ± 2.2  +20.2 ± 0.8
CC(C)[SiH2]N >> C[C-](C)[SiH2][NH3+]  69.7 ± 0.4  +56.5 ± 0.4
CC(C)[SiH2]N >> CCC.N=[SiH2]  81.9 ± 0.3  +49.7 ± 0.4
CC(C)[SiH2]N >> C[C@@H]1C[Si@H]1N.[H][H]  90.5 ± 0.4  +45.4 ± 0.4
CC(C)[SiH2]N >> CC(C)(N)[SiH3]  91.3 ± 0.4  +28.4 ± 0.3
CC(C)[SiH2]N >> CC[SiH](C)N  98.2 ± 2.0  -11.9 ± 0.3
CS[C@@H](C)CO[C@@]1(N)CN1 >> CSC(C)COC(=N)CN  41.5 ± 0.7  -23.3 ± 0.7
CS[C@@H](C)CO[C@@]1(N)CN1 >> CNC(=N)OCC(C)SC  48.4 ± 0.7  -26.1 ± 0.7
CS[C@@H](C)CO[C@@]1(N)CN1 >> CSC(C)COC1=NC1.N  63.1 ± 0.7  +23.4 ± 0.7
CS[C@@H](C)CO[C@@]1(N)CN1 >> C/N=C(/N)OCC(C)SC  65.8 ± 0.7  -19.7 ± 0.7
O=CC(O)CN=O >> C=NO.O=CC=O  36.1 ± 0.5  +6.4 ± 0.5
O=CC(O)CN=O >> O[C@@H]1C=NO[C@@H]1O  36.6 ± 0.5  -22.8 ± 0.5
O=CC(O)CN=O >> C=[NH+][O-].O=CC=O  45.8 ± 0.6  +17.3 ± 0.5
O=CC(O)CN=O >> O=NC[C@@H]1O[C@@H]1O  60.0 ± 0.5  +16.9 ± 0.5
O=CC(O)CN=O >> O=CC(O)/C=N\O  62.3 ± 0.5  -16.9 ± 0.5
O=CC(O)CN=O >> CC(O)(C=O)N=O  67.8 ± 2.1  -5.9 ± 0.5
O=CC(O)CN=O >> O=NC/C(O)=C\O  72.0 ± 0.5  +8.0 ± 0.5
O=CC(O)CN=O >> CN=O.O=CC=O  96.1 ± 0.6  +19.3 ± 0.5